Lowest calculated barriers found (gas phase, no zero-point energy; relative to separate molecules; closed-shell steps only)

Reactions of F[C@@H]1C[C@H]1CP.N#CC1BN1
* N=C(PC[C@@H]1C[C@H]1F)[C@@H]1BN1, barrier 52.8 ± 0.8 kcal/mol   reaction energy -10.1 ± 0.8 kcal/mol  (addition)

Reactions of C=C(N)/C=C/S.N#C[C@@H]1[C@H]2NN12
* C=C(N)[C@@H](C=S)C(=N)[C@@H]1[C@H]2NN21, barrier 24.7 ± 0.8 kcal/mol   reaction energy -5.7 ± 0.8 kcal/mol  (addition)

Reactions of C=C1CC[C@@](C)([C@@H](C)Br)[C@@H]1F
* C/C(=C/F)CC/C(C)=C(/C)Br, barrier 70.4 ± 0.8 kcal/mol   reaction energy +15.9 ± 0.8 kcal/mol
* C[C@@]12CC[C@@](C)([C@H](Br)C1)[C@@H]2F, barrier 93.2 ± 0.8 kcal/mol   reaction energy -16.2 ± 0.8 kcal/mol
* C#CCC[C@](C)(CF)[C@@H](C)Br, barrier 121.2 ± 0.8 kcal/mol   reaction energy +33.5 ± 0.8 kcal/mol

Reactions of CCC[C@@H]1N[C@@]1(O)CC
* CCCC(N)C(=O)CC, barrier 40.7 ± 0.6 kcal/mol   reaction energy -19.6 ± 0.6 kcal/mol
* CCC[CH-]/[NH+]=C(/O)CC, barrier 50.7 ± 0.6 kcal/mol   reaction energy +30.0 ± 0.6 kcal/mol  (ring opening)
* CCCC(=N)C(O)CC, barrier 63.1 ± 2.1 kcal/mol   reaction energy -14.6 ± 0.6 kcal/mol
* CC/C=C/C(N)(O)CC, barrier 68.7 ± 0.6 kcal/mol   reaction energy -11.0 ± 0.6 kcal/mol